[R]CCCl with fluoride (substitution at carbon): calculated barriers against R (gas phase, no zero-point energy; relative to the pair in contact; products in contact; lowest routes found; machine-learned potential)

R = 4-pyridyl: ClCCc1ccncc1.[F-] → FCCc1ccncc1.[Cl-]

barrier, reaction energy (kJ/mol)
- H  27 ± 1  -96 ± 1
- isopropyl  35 ± 2  -101 ± 2
- propargyl  39 ± 2  -95 ± 2
- 4-pyridyl  41 ± 3  -94 ± 3
- trifluoromethoxy  44 ± 3  -98 ± 3
- acetyl  45 ± 2  -78 ± 2
- aminomethyl  50 ± 2  -94 ± 2
- 2-oxopropyl  52 ± 2  -81 ± 2
- amino  54 ± 1  -72 ± 2